Calculated reaction path (electronic energies, gas phase; from a machine-learned potential, ±0.7 kcal/mol)

CP(C)CC(=O)SCS(C)(=O)=O → C=C(O)SCS(C)(=O)=O.C=PC

Reactant (Å):
C -1.2 0.7 1.0
C 0.2 0.9 1.5
O 0.6 0.7 2.6
S 1.5 1.4 0.3
C 0.8 2.0 -1.2
P -1.8 -1.1 1.1
C -1.8 -1.3 2.9
C -0.3 -2.0 0.7
S 0.5 0.8 -2.5
C 2.1 0.0 -2.7
O -0.4 -0.1 -2.0
O 0.3 1.6 -3.7
H -1.3 1.0 -0.1
H -1.8 1.3 1.6
H -0.2 2.5 -1.0
H 1.5 2.8 -1.6
H -2.1 -2.3 3.1
H -2.6 -0.7 3.3
H -0.8 -1.1 3.4
H 0.6 -1.7 1.3
H -0.5 -3.0 0.8
H -0.0 -1.8 -0.4
H 1.9 -0.7 -3.5
H 2.3 -0.5 -1.7
H 2.8 0.7 -3.0

Transition state (Å), 48 kcal/mol above it:
C -1.4 0.9 0.8
C -0.2 1.0 1.3
O -0.0 0.9 2.6
S 1.3 1.0 0.5
C 1.0 1.9 -1.0
P -1.9 -1.3 1.4
C -1.5 -1.3 3.0
C -0.5 -2.1 0.6
S 0.6 0.9 -2.5
C 2.1 -0.1 -2.7
O -0.5 -0.0 -2.1
O 0.5 1.8 -3.6
H -1.6 0.9 -0.3
H -2.3 1.3 1.4
H 0.1 2.5 -0.9
H 1.8 2.5 -1.3
H -0.6 -1.9 3.3
H -2.2 -1.1 3.8
H -0.6 0.1 3.0
H 0.4 -1.9 1.1
H -0.7 -3.1 0.5
H -0.4 -1.7 -0.5
H 1.9 -0.7 -3.5
H 2.2 -0.7 -1.8
H 2.9 0.5 -2.9

Product (Å), at 41 kcal/mol:
C -1.4 1.4 0.6
C -0.2 1.2 1.2
O 0.0 0.9 2.5
S 1.4 1.2 0.4
C 1.1 2.0 -1.2
P -2.2 -1.8 1.6
C -1.6 -1.7 3.2
C -0.7 -2.2 0.7
S 0.7 0.8 -2.5
C 2.1 -0.2 -2.6
O -0.4 0.0 -2.1
O 0.6 1.7 -3.7
H -1.5 1.5 -0.4
H -2.2 1.4 1.3
H 0.3 2.7 -1.1
H 2.0 2.5 -1.5
H -0.6 -1.9 3.5
H -2.3 -1.5 4.0
H -0.7 0.4 2.8
H 0.3 -2.1 1.2
H -0.7 -3.2 0.3
H -0.6 -1.5 -0.2
H 1.9 -0.9 -3.4
H 2.2 -0.7 -1.7
H 3.0 0.4 -2.9

Bond lengths, start to saddle to product (Å; atoms in order): C1–P6 1.88, 2.34, 3.38; C7–H19 1.09, 1.63, 2.31; O3–H19 2.40, 1.07, 0.97


C/C=C\C(C)N(C)OC → C=NC(C)/C=C\C.CO (loss of methanol)

Reactant (Å):
C 0.2 2.5 -1.5
C -0.8 2.1 -0.4
C -1.1 0.9 0.0
C -0.5 -0.4 -0.5
C -1.7 -1.4 -0.8
N 0.3 -1.0 0.6
C 0.8 -2.3 0.2
O 1.4 -0.1 0.7
C 1.5 0.3 2.1
H 0.7 1.6 -1.9
H 0.9 3.2 -1.1
H -0.4 2.9 -2.3
H -1.3 2.9 0.0
H -1.8 0.8 0.8
H 0.1 -0.3 -1.3
H -2.3 -1.6 0.1
H -1.3 -2.3 -1.3
H -2.4 -0.8 -1.5
H 1.5 -2.6 1.0
H 1.4 -2.2 -0.7
H 0.1 -3.0 0.2
H 2.4 0.9 2.1
H 0.6 0.9 2.3
H 1.5 -0.5 2.8

Transition state (Å), 57 kcal/mol above it:
C -0.6 2.3 -1.0
C -1.3 1.7 0.1
C -1.3 0.4 0.4
C -0.6 -0.7 -0.3
C -1.7 -1.6 -1.0
N 0.0 -1.6 0.6
C 1.1 -2.3 0.1
O 1.7 -0.2 1.1
C 2.1 1.1 1.5
H -0.0 1.6 -1.6
H 0.1 3.1 -0.7
H -1.3 2.8 -1.7
H -1.8 2.4 0.8
H -1.8 0.1 1.3
H 0.1 -0.3 -1.1
H -2.4 -2.0 -0.3
H -1.2 -2.4 -1.6
H -2.2 -1.0 -1.7
H 1.9 -1.5 0.4
H 1.1 -2.4 -1.0
H 1.3 -3.2 0.6
H 2.9 1.0 2.3
H 2.5 1.6 0.6
H 1.2 1.6 1.9

Product (Å), at -20 kcal/mol:
C -0.6 2.1 -0.9
C -1.3 1.5 0.3
C -1.4 0.2 0.6
C -0.9 -0.9 -0.2
C -1.9 -1.4 -1.1
N -0.5 -2.0 0.8
C 0.7 -2.4 0.7
O 2.6 0.3 -0.3
C 2.3 0.9 0.9
H -0.1 1.4 -1.5
H 0.1 2.9 -0.6
H -1.3 2.7 -1.5
H -1.8 2.2 1.0
H -2.0 -0.0 1.5
H 0.0 -0.6 -0.7
H -2.8 -1.8 -0.6
H -1.5 -2.3 -1.7
H -2.2 -0.7 -1.9
H 3.5 0.5 -0.6
H 1.4 -2.0 0.1
H 1.0 -3.2 1.4
H 2.9 0.5 1.7
H 2.4 2.0 0.9
H 1.3 0.7 1.1

Changing bonds at start, saddle and product (Å; atoms numbered as listed): N6–O8 1.44, 2.18, 4.02; C7–H19 1.09, 1.21, 4.26; O8–H19 2.48, 1.49, 0.96